Calculated reactions, lowest barriers found (gas phase, no zero-point energy; products apart; from a machine-learned potential, ±3 kJ/mol)

Start: C[C@@](N)([C@@H](F)[SiH3])[C@H](O)S

| product | barrier (kJ/mol) | reaction energy (kJ/mol) |
|---|---|---|
| C[C@](N)(C=S)[C@@H](F)[SiH3].O | 162 | +57 |
| C[C@](N)(C=O)[C@@H](F)[SiH3].S | 214 | +53 |
| C[C@@](N)(CF)[C@@H](S)O[SiH3] | 287 | -101 |
| C[C@@](N)(C=[SiH2])[C@H](O)S.F | 297 | +112 |

---

Start: C=CNC(C)/C(N)=C\C

| product | barrier (kJ/mol) | reaction energy (kJ/mol) |
|---|---|---|
| C/C=C(\N)C(C)CC=N | 150 | -32 |
| C[C@H]1N[C@@H](C)C(=N)[C@@H]1C | 208 | -88 |
| C/C=C(\N)CC.C=C=N | 263 | +89 |
| C/C=N/C(C)/C(N)=C\C | 277 | -18 |
| C=CNC(C)/C([NH3+])=[C-]\C | 307 | +287 |
| C=CN/C(C)=C(\[NH3+])[CH-]C | 309 | +242 |